Calculated reaction energies (electronic energies, gas phase; reactants and products apart; closed-shell steps only; machine-learned potential)

# N/C(F)=C\CCCl
1. Cl.N=C(F)C1CC1; ΔE 0.63 ± 0.02 eV  (loss of hydrogen chloride)
2. C=C/C=C(\N)F.Cl; ΔE 0.69 ± 0.02 eV  (loss of hydrogen chloride)
3. F.N=C=CCCCl; ΔE 0.93 ± 0.02 eV  (loss of hydrogen fluoride)
4. C=CC(=N)F.CCl; ΔE 0.66 ± 0.02 eV  (loss of chloromethane)
5. N=C(F)CCCCl; ΔE -0.42 ± 0.02 eV  ([1,3] hydrogen shift)
6. F.NC#CCCCl; ΔE 1.40 ± 0.02 eV  (loss of hydrogen fluoride)

# COC(Cl)(/C=C/C(C)=O)CO
1. COC(=C\O)/C=C/C(C)=O.Cl; ΔE 0.47 ± 0.03 eV  (loss of hydrogen chloride)
2. C=O.CC(=O)C/C=C(\Cl)CO; ΔE 0.63 ± 0.03 eV  (loss of formaldehyde)
3. C=C(O)/C=C/C(Cl)(CO)OC; ΔE 0.41 ± 0.03 eV  ([1,3] hydrogen shift)
4. CO[C@@]1(Cl)CO[C@H]1CC(C)=O; ΔE 0.43 ± 0.03 eV
5. CO[C@@]1(Cl)CO[C@H](C(C)=O)C1; ΔE -0.36 ± 0.03 eV
6. CC(=O)/C=C/C(Cl)=C/O.CO; ΔE 0.42 ± 0.03 eV  (loss of methanol)

# NCC1C=N1
1. [C-]#[N+]CCN; ΔE -0.94 ± 0.02 eV
2. N#CCCN; ΔE -1.92 ± 0.02 eV
3. C#[N+][CH-]CN; ΔE 0.48 ± 0.02 eV  (ring opening)
4. N=CC1CN1; ΔE -0.55 ± 0.02 eV
5. C1N[C@@H]2N[C@H]12; ΔE 0.27 ± 0.02 eV
6. C1=NC1.C=N; ΔE 1.08 ± 0.02 eV
7. C1=CN1.C=N; ΔE 2.53 ± 0.02 eV

# C[C@@H]1C[C@]2(C)NCO[C@H]1O2
1. CC1=NCO[C@@H](O)[C@H](C)C1; ΔE 0.41 ± 0.03 eV
2. C.C[C@@H]1CC2=NCO[C@H]1O2; ΔE 1.96 ± 0.03 eV  (loss of methane)

# BP1CCC2(C)OCN12
1. BP1CCC(C)=N1.C=O; ΔE 0.01 ± 0.03 eV  (retro-[2+2] cycloaddition)
2. BP(CCC(C)=O)N=C; ΔE -0.39 ± 0.03 eV

# CCN(O)CCC1CC1
1. CC/N=C/CC1CC1.O; ΔE -1.05 ± 0.03 eV  (loss of water)
2. CC/N=C\CC1CC1.O; ΔE -0.88 ± 0.03 eV  (loss of water)
3. C=C(C)CCN(O)CC; ΔE -0.38 ± 0.03 eV
4. CC/C=C\CN(O)CC; ΔE -0.21 ± 0.03 eV

# BrC1=NNCC1.NC1C=NNC1
1. N[C@@H]1CNN[C@H]1[C@@]1(Br)CCN=N1; ΔE -0.44 ± 0.04 eV  (addition)
2. N[C@@H]1CN=N[C@H]1[C@@]1(Br)CCNN1; ΔE -0.71 ± 0.04 eV  (addition)

# CCOC1=C(C)COCC1
1. C=C.CC1COCCC1=O; ΔE 0.26 ± 0.02 eV  (loss of ethylene)